Isomers by computed energy, kcal/mol (gas phase, electronic energies; best shapes found; from a machine-learned potential, ±0.5 kcal/mol)

BOC(O)COC  0
[BH3-]OC(=[OH+])COC  21
[BH3-][OH+]/C(O)=C/OC  57

CO/C(C=S)=N/C=O  0
CO/C(C=S)=N\C=O  4
COC1=CSN1C=O  18